[3,3] sigmatropic shift: 12 computed examples (gas phase, electronic energies; closed-shell steps only; machine-learned potential)

(barrier, reaction energy; eV)
C=CCC(Cl)C(=O)Cl>>C=CCO/C(Cl)=C\Cl  2.19 ± 0.02  1.26 ± 0.02
C=C=CNCC(N=S)SC=O>>C=C=CNC/C=N/SOC=S  0.96 ± 0.09  0.08 ± 0.09
C#CC(=O)C(=O)/C=C\CO>>O=C=C=CC(C=C=O)CO  1.72 ± 0.02  0.03 ± 0.02
C=CC(C)(S)N(C)/C(C)=C/Cl>>C/N=C(\C)C(Cl)C/C=C(/C)S  1.58 ± 0.04  -0.81 ± 0.03
C#COC(=C=C)NN>>NNC#CCC=C=O  1.05 ± 0.02  -1.57 ± 0.02
O=C(F)OC1(Br)CC=C1Cl>>O=C(F)OC1CC(Br)=C1Cl  1.65 ± 0.03  -0.12 ± 0.03
C=C[C@](N)(C(C)=C=S)[C@H](C)F>>CC#CSC/C=C(\N)C(C)F  1.42 ± 0.03  0.20 ± 0.03
C=NC(=N)C(=C=S)C(C)C>>CC(C)C#CSCN=C=N  1.78 ± 0.03  0.57 ± 0.03
CC1C=NOC(=O)C(=O)C1=O>>C[C@H]1C(=O)C(=C=O)O[C@@H]1N=O  2.26 ± 0.03  1.23 ± 0.03
C/C=C/C(C)(N)CN=N>>C=NNC(C)/C=C(\C)N  1.52 ± 0.03  -0.09 ± 0.03
C=C([O-])CCC#N>>C=C=NCC(=C)[O-]  2.75 ± 0.03  1.63 ± 0.02
CC1=C[C@H]2C[C@@H](C1)N=CO2>>C=C(C)[C@H]1[C@H]2CC=N[C@@H]1O2  3.00 ± 0.03  1.57 ± 0.03